Lowest calculated barriers found (gas phase, no zero-point energy; reactants and products apart; closed-shell steps only)

{
  "reactant": "CC(=O)CC(=N)CC(F)F",
  "reactions_kcal_mol": [
    {
      "product": "CC(=O)C/C(N)=C\\C(F)F",
      "reaction_energy": 1,
      "barrier": 61,
      "error": 1,
      "type": "[1,3] hydrogen shift"
    },
    {
      "product": "CC1(O)C/C(=C\\C(F)F)N1",
      "reaction_energy": 17,
      "barrier": 64,
      "error": 1
    },
    {
      "product": "C/C(O)=C/C(=N)CC(F)F",
      "reaction_energy": -2,
      "barrier": 67,
      "error": 1,
      "type": "[1,3] hydrogen shift"
    },
    {
      "product": "C=C(N)CC(F)F.C=C=O",
      "reaction_energy": 30,
      "barrier": 70,
      "error": 1,
      "type": "loss of ketene"
    },
    {
      "product": "C=C(O)CC(=N)CC(F)F",
      "reaction_energy": 11,
      "barrier": 71,
      "error": 1,
      "type": "[1,3] hydrogen shift"
    },
    {
      "product": "CC(C)=O.N#CCC(F)F",
      "reaction_energy": 8,
      "barrier": 95,
      "error": 1,
      "type": "loss of acetone"
    },
    {
      "product": "CC(=O)CC#N.CC(F)F",
      "reaction_energy": 6,
      "barrier": 102,
      "error": 1
    }
  ]
}

* * *

{
  "reactant": "CC=N.c1cc[nH]c1",
  "reactions_kcal_mol": [
    {
      "product": "C[C@@H](N)[C@@H]1C=CN=C1",
      "reaction_energy": -2,
      "barrier": 26,
      "error": 1,
      "type": "addition"
    },
    {
      "product": "C/C=N/C1C=CNC1",
      "reaction_energy": 5,
      "barrier": 63,
      "error": 1,
      "type": "addition"
    },
    {
      "product": "CCNC1C=CN=C1",
      "reaction_energy": 8,
      "barrier": 64,
      "error": 1,
      "type": "addition"
    }
  ]
}

* * *

{
  "reactant": "C[C@@H]1C[C@H](O)N1N",
  "reactions_kcal_mol": [
    {
      "product": "CC(CC=O)NN",
      "reaction_energy": -5,
      "barrier": 53,
      "error": 2
    },
    {
      "product": "CC(C)N(N)C=O",
      "reaction_energy": -23,
      "barrier": 81,
      "error": 1
    }
  ]
}